Computed reactions, easiest found (gas phase, electronic energies; products apart; ±0.6 kcal/mol)

# C#CC(=O)NC(O)(S)OC

| product | reaction energy (kcal/mol) | barrier (kcal/mol) | kind |
|---|---|---|---|
| C#CC(=N)O.COC(=O)S | +4.8 | 19.3 |  |
| C#CC(=N)O.COC(O)=S | +10.1 | 27.4 |  |
| C#CC(=O)NC(=O)OC.S | -5.3 | 33.5 | loss of hydrogen sulfide |
| C#CC(=O)NC(O)=S.CO | +3.1 | 34.0 | loss of methanol |
| C#CC(=O)NC(=S)OC.O | +2.6 | 39.2 | loss of water |
| C#CC(=O)NC(=O)S.CO | +6.2 | 48.6 | loss of methanol |

# CC1=NCCC1C[SiH3]

| product | reaction energy (kcal/mol) | barrier (kcal/mol) | kind |
|---|---|---|---|
| CC1=[NH+]CCC1C[SiH2-] | +51.8 | 53.9 | [1,5] hydrogen shift |
| C=[SiH2].CC1=CCCN1 | +49.8 | 68.6 |  |
| C=C1NCCC1C[SiH3] | +7.9 | 72.2 | [1,3] hydrogen shift |
| CC1=CCC=N1.C[SiH3] | +18.3 | 76.8 |  |
| CC1=N[C@@H]2C[C@H]1C[SiH2]2.[H][H] | +18.4 | 83.3 | loss of hydrogen |
| C=NC(C)C(=C)C[SiH3] | +24.2 | 93.6 |  |
| C=N/C(C)=C(\C)C[SiH3] | +19.6 | 96.7 |  |